Calculated barriers for different R in [R]COP(C)(=O)OC ([1,3] hydrogen shift) (gas phase, electronic energies; closed-shell steps only; lowest routes found; machine-learned potential, ±0.7 kcal/mol)

R = silyl: COP(C)(=O)OC[SiH3] → C=P(O)(OC)OC[SiH3]

R,barrier relative to R = H / kcal/mol,reaction energy / kcal/mol
cyclopropyl,-0.4,42.9
isopropyl,-0.2,42.9
propargyl,-0.2,41.9
ethyl,-0.1,42.6
H,0.0,43.0
methylsulfinyl,0.0,34.0
carboxymethyl,0.1,38.6
dimethylphosphino,0.2,42.5
4-fluorophenyl,0.5,43.3
2-hydroxyethyl,0.6,42.7
difluoromethyl,0.8,42.8
silyl,0.9,43.2
carbamoyl,0.9,39.2
cyclobutyl,1.0,42.5
methoxy,1.0,40.0
allyl,1.1,41.9
methylthio,1.2,42.4
hydroxy,1.3,45.0
benzyl,1.4,43.3
fluoromethyl,1.5,43.8
carboxy,1.7,43.7
2-thienyl,1.8,45.5
2-oxopropyl,1.9,43.7
acetoxy,1.9,40.9
cyanomethyl,2.0,43.1
chloro,2.2,44.4
trifluoromethyl,2.3,43.4
bromo,2.4,42.7
oxiranyl,2.7,44.7
2-furyl,2.7,43.8
dimethylamino,3.3,45.2
hydroxymethyl,3.5,41.1
formyl,3.6,41.7
propynyl,3.7,44.0
methoxymethyl,3.8,41.5
dihydroxyboryl,11.1,50.0
(R = H: 65.0 kcal/mol)